Calculated reactions, lowest barriers found (gas phase, electronic energies; relative to the pair in contact; products in contact; ±0.7 kcal/mol)

reaction, barrier, reaction energy (kcal/mol)
C=[N+]([O-])[O-].NC(=O)CF -> NC([O-])(CF)C[N+](=O)[O-] | 17.4 | 10.5
C=[N+]([O-])[O-].NC(=O)CF -> C=C(N)OC[N+](=O)[O-].[F-] | 61.4 | 9.7
C=[N+]([O-])[O-].NC(=O)CF -> C=[N+]([O-])/N=C(\[O-])CF.O | 72.5 | -8.9
C=[N+]([O-])[O-].NC(=O)CF -> CON=O.N=C([O-])CF | 74.2 | 10.3